Computed reactions and their energies (gas phase, no zero-point energy; products apart; closed-shell steps only; machine-learned potential, ±0.5 kcal/mol)

Start: NC(CF)C(=O)O
- C=C(N)C(=O)O.F: ΔE 4.3 kcal/mol  (loss of hydrogen fluoride)
- C=CN.O=C(O)F: ΔE 13.4 kcal/mol
- OC1(O)NC1CF: ΔE 34.8 kcal/mol
- [NH3+]C([CH-]F)C(=O)O: ΔE 68.0 kcal/mol  ([1,3] hydrogen shift)
- NC(F)CC(=O)O: ΔE -10.4 kcal/mol
- N=CCF.O.[C-]#[O+]: ΔE 33.7 kcal/mol
- NC(CF)=C(O)O: ΔE 18.2 kcal/mol  ([1,3] hydrogen shift)
- NC(=C=O)CF.O: ΔE 40.6 kcal/mol  (loss of water)
- NCCF.O=C=O: ΔE -5.5 kcal/mol  (loss of carbon dioxide)
Start: CC(C(=O)O)C(C)(C)C
- CCC(C)(C)C.O=C=O: ΔE -4.9 kcal/mol  (loss of carbon dioxide)
- CC(=C(O)O)C(C)(C)C: ΔE 29.2 kcal/mol  ([1,3] hydrogen shift)
- CC(=C=O)C(C)(C)C.O: ΔE 36.9 kcal/mol  (loss of water)
- CC1C(=O)CC1(C)C.O: ΔE 32.9 kcal/mol  (loss of water)
- C=C(C)C.CCC(=O)O: ΔE 21.5 kcal/mol
- CC(O)C(C)(C)C.[C-]#[O+]: ΔE 24.3 kcal/mol  (loss of carbon monoxide)
- CC1C(=O)OCC1(C)C.[H][H]: ΔE 27.0 kcal/mol  (loss of hydrogen)
- CC(C)(C)C(C)(O)C=O: ΔE 21.6 kcal/mol